Easiest reactions found, calculated (gas phase, no zero-point energy; relative to separate molecules; products apart, ions in contact; closed-shell steps only)

C=C[C@H](C)C1=C[C@@H]1ON
1. C=CC(C)C1=CC1.N=O; barrier 48.6 ± 0.6 kcal/mol; energy change 29.4 ± 0.6 kcal/mol
2. C=CC(C)C1C=C1.N=O; barrier 51.7 ± 0.7 kcal/mol; energy change 31.9 ± 0.6 kcal/mol
3. C[C@H]1[C@@H](C)[C@]12C=C2ON; barrier 59.6 ± 0.7 kcal/mol; energy change 18.9 ± 0.6 kcal/mol
C=C1CCOC1(C)CBr
1. C=C1CCOC1(Br)CC; barrier 60.0 ± 0.7 kcal/mol; energy change -3.9 ± 0.6 kcal/mol
2. Br.C=C1C=C(C)OCC1; barrier 62.5 ± 0.6 kcal/mol; energy change 7.7 ± 0.7 kcal/mol
3. C=C(CCO)/C(C)=C\Br; barrier 67.3 ± 0.6 kcal/mol; energy change 13.4 ± 0.6 kcal/mol
4. C=C(CBr)C(=C)CCO; barrier 68.9 ± 0.6 kcal/mol; energy change 11.7 ± 0.6 kcal/mol
5. C[C@]12CCO[C@@]1(C)[C@H]2Br; barrier 73.7 ± 0.6 kcal/mol; energy change 8.7 ± 0.6 kcal/mol
6. C/C(CBr)=C(\C)CC=O; barrier 77.7 ± 2.1 kcal/mol; energy change -0.2 ± 0.6 kcal/mol
7. C=CC(=C)C(C)(O)CBr; barrier 80.2 ± 0.6 kcal/mol; energy change 8.2 ± 0.6 kcal/mol
CCCC(C)(CCl)OC
1. C=C(CCl)CCC.CO; barrier 66.0 ± 0.6 kcal/mol; energy change 17.5 ± 0.6 kcal/mol
2. CC/C=C(\C)CCl.CO; barrier 68.5 ± 0.6 kcal/mol; energy change 15.9 ± 0.6 kcal/mol
3. C=C.COC(C)(C)CCl; barrier 94.7 ± 2.1 kcal/mol; energy change 24.9 ± 0.6 kcal/mol
4. C.CCC/C(=C/Cl)OC; barrier 113.2 ± 0.7 kcal/mol; energy change 21.7 ± 0.6 kcal/mol
O=C=NC(F)Br
1. O=C(Br)/N=C/F; barrier 31.2 ± 0.4 kcal/mol; energy change 6.3 ± 0.4 kcal/mol
2. O=C(Br)/N=C\F; barrier 36.0 ± 0.5 kcal/mol; energy change 5.8 ± 0.4 kcal/mol
3. O=C(F)/N=C/Br; barrier 47.2 ± 0.4 kcal/mol; energy change 4.2 ± 0.4 kcal/mol
4. O=C/N=C(/F)Br; barrier 80.0 ± 0.4 kcal/mol; energy change 13.5 ± 0.4 kcal/mol
C1=CP2CN2C1.N=C1C(=O)N1S
1. N=C1C(=O)N1SC1CCN2CP12; barrier 43.0 ± 0.8 kcal/mol; energy change -26.2 ± 0.8 kcal/mol
2. C1=CP2C[N+]2=C1.NC1=NC1=O.[SH-]; barrier 45.3 ± 2.2 kcal/mol; energy change 23.7 ± 2.2 kcal/mol
C=C(N)B(C)C(=C)CO
1. C=C1COC(C)(N)B1C; barrier 43.9 ± 0.6 kcal/mol; energy change -7.2 ± 0.6 kcal/mol
2. [CH-]=C([NH3+])B(C)C(=C)CO; barrier 70.1 ± 0.7 kcal/mol; energy change 63.2 ± 0.6 kcal/mol
C=C(OC)C(C)(C)CC(N)F
1. C=C(OC)C(C)(C)CC=N.F; barrier 39.6 ± 0.8 kcal/mol; energy change 15.7 ± 0.8 kcal/mol
2. C=C(OC)C(C)(C)/C=C/N.F; barrier 47.1 ± 0.8 kcal/mol; energy change 18.8 ± 0.8 kcal/mol
3. CCC(=O)C(C)(C)CC(N)F; barrier 77.0 ± 0.8 kcal/mol; energy change -20.7 ± 0.8 kcal/mol
4. C=C(OC)C(C)(C)/C=C/F.N; barrier 81.6 ± 0.8 kcal/mol; energy change 25.6 ± 0.8 kcal/mol
C=C/N=C(\N=O)OC(=C)CO
1. C=C/N=C1/OC(=C)C(O)[NH+]1[O-]; barrier 37.3 ± 2.1 kcal/mol; energy change -8.7 ± 2.1 kcal/mol